Calculated barriers (gas phase, no zero-point energy; relative to separate molecules; closed-shell steps only; from a machine-learned potential)

{"reactant": "C=C=C(Cl)N(C)C=C", "reactions_kcal_mol": [{"product": "C#C[C-](Cl)/[N+](C)=C\\C", "barrier": 40, "error": 1, "type": "[1,6] hydrogen shift"}, {"product": "C=C1C[C@@H]2N(C)[C@]12Cl", "barrier": 40, "error": 1}, {"product": "C/N=C\\CCC#CCl", "barrier": 44, "error": 1, "type": "[3,3] sigmatropic shift"}]}
{"reactant": "CC(C)(C)CCl.CCO", "reactions_kcal_mol": [{"product": "CC(C)(C)C.CC(O)Cl", "barrier": 70, "error": 1}, {"product": "CCCC(C)(C)CCl.O", "barrier": 101, "error": 2}, {"product": "CCC(Cl)C(C)(C)C.O", "barrier": 106, "error": 1}]}
{"reactant": "C=C(C)CC(=O)CC(C)=S", "reactions_kcal_mol": [{"product": "C=C1CSC(C)CC(=O)C1", "barrier": 35, "error": 1}, {"product": "C=C(C)CC(=O)CC(=C)S", "barrier": 46, "error": 1}, {"product": "C=C(C)C/C(O)=C/C(C)=S", "barrier": 60, "error": 1, "type": "[1,3] hydrogen shift"}, {"product": "CC(=S)CC(=O)C=C(C)C", "barrier": 64, "error": 1}, {"product": "C#CC.C=C(O)CC(C)=S", "barrier": 74, "error": 1}, {"product": "C=C1COC(CC(C)=S)C1", "barrier": 81, "error": 2}]}